Isomers, calculated energies in kJ/mol (gas phase, electronic energies; best shapes found; from a machine-learned potential, ±2 kJ/mol)

isomer,energy
C1C[C@@H]2C[C@@H](CO2)S1,0
C1C[C@@H]2CO[C@H]1CS2,8
OCC1CC=CCS1,36
OC/C=C/C=C\CS,113

isomer,energy
CC1=NSC(SS)C1,0
CC1=NSSC(S)C1,14
CC(C)=NSSC=S,63
CC(/C=C\S)=N/SS,89
C/C(CC=S)=N/SS,93
CC1=[NH+]SSC([S-])C1,146
CC1=NS[SH+]C([S-])C1,180

isomer,energy
C=C(Cl)C(C)(O)CC,0
CC[C@@]1(C)O[C@@]1(C)Cl,25
CC[C@@]1(O)C[C@]1(C)Cl,35

isomer,energy
CC(Br)NCC#N,0
C/C=N/CC(=N)Br,54
C=C(Br)/N=N/CC,178
CCN1CC(Br)=N1,196
CC[N+]1=CC(Br)[N-]1,295